Addition: 6 computed examples (gas phase, no zero-point energy; relative to separate molecules; closed-shell steps only; machine-learned potential, ±0.9 kcal/mol)

reaction energy in kcal/mol
- CC(CO)NS.S=CN1CN1 → CC(CO)[NH+](S)C([S-])N1CN1: -0.9
- O=C1SNC1=S.SC1=CC=CC1 → O=C1SN=C1SC1C=C(S)CC1: -16.1
- C=CC1=C(C)N1.Nn1ccoc1=S → C=C[C@@]1([C@@H]2COC(=S)N2N)NC1=C: -39.9
- C=C(C)NC=S.C=CC(O)SC → C=C(C[C@@H](C)[C@H](O)SC)NC=S: -24.5
- FC1(C=S)C=C1.OCOC(O)=S → OCOC(=S)O[C@@H]1C[C@@]1(F)C=S: -28.2
- C=C(Br)C(N)F.Nc1nnc(N)[nH]1 → Nc1nnc(N)n1C[C@@H](Br)[C@H](N)F: -22.3